Easiest calculated reactions found for C=C/C=C/C(=O)OC, by partner (electronic energies, gas phase; relative to separate molecules; from a machine-learned potential)

| partner | products | barrier (kJ/mol) | reaction energy (kJ/mol) |
|---|---|---|---|
| N,N-dimethylvinylamine | COC(=O)/C=C/[C@H]1CC[C@H]1N(C)C | 127 ± 9 | -63 ± 4 |
| isoprene | C=C[C@]1(C)CC=C[C@H](C(=O)OC)C1 | 101 ± 2 | -146 ± 2 |
| silane | C/C=C\C([SiH3])C(=O)OC | 133 ± 3 | -112 ± 3 |
| hydrazine | C=CC(CC(=O)OC)NN | 152 ± 3 | -66 ± 3 |
| 1,3-butadiene | C=C[C@H]1CC=CC[C@@H]1C(=O)OC | 89 ± 2 | -157 ± 2 |
| hydroxylamine | C=CC(/C=C(\O)OC)ON | 136 ± 3 | 43 ± 3 |